Partners for COC/C=C/C(=O)OC: lowest computed barriers found (gas phase, electronic energies; relative to separate molecules; closed-shell steps only; machine-learned potential)

| partner | products | barrier (kcal/mol) | reaction energy (kcal/mol) |
|---|---|---|---|
| dimethylborane | COCCC(B(C)C)C(=O)OC | 2.8 ± 0.8 | -34.2 ± 0.8 |
| cyclopentadiene | COC[C@@H]1[C@@H](C(=O)OC)[C@H]2C=C[C@@H]1C2 | 13.6 ± 0.6 | -27.9 ± 0.6 |
| methylamine | CNC(/C=C(\O)OC)COC | 15.9 ± 0.8 | 4.0 ± 0.8 |
| methyl azide | COC[C@@H]1N=NN(C)[C@H]1C(=O)OC | 18.3 ± 0.9 | -24.6 ± 0.9 |
| dimethylamine | COCC(CC(=O)OC)N(C)C | 31.7 ± 0.9 | -19.0 ± 0.8 |
| formic acid | CO/C=C\C(C(=O)OC)C(O)O | 39.5 ± 0.5 | -3.5 ± 0.5 |
| methanol | COC/C=C/C(O)(OC)OC | 39.9 ± 0.5 | 3.4 ± 0.4 |
| methyl hydroperoxide | COCC(CC(=O)OC)OOC | 41.6 ± 0.5 | -19.2 ± 0.5 |
| silane | COC/C=C/C(OC)O[SiH3] | 41.6 ± 0.7 | -20.0 ± 0.7 |
| ethanol | CCOC(COC)CC(=O)OC | 42.7 ± 0.5 | -16.7 ± 0.5 |